Calculated reaction energies (gas phase, electronic energies; products apart; closed-shell steps only; ±0.6 kcal/mol)

# C=C(N)CC(=C)OC
* C=C(C)OC.C=C=N, reaction energy +29 kcal/mol
* COC1(C)CC(=N)C1, reaction energy +4 kcal/mol
* C=C(CC(C)=N)OC, reaction energy -3 kcal/mol
* C#CN.C=C(C)OC, reaction energy +43 kcal/mol
* COC1CCC(=N)C1, reaction energy -13 kcal/mol
* C=C=CC(=C)N.CO, reaction energy +32 kcal/mol

* * *

# CCC/C(Br)=C(/N)O
* CCC/C(Br)=C(/[NH3+])[O-], reaction energy +21 kcal/mol
* C=C(Br)C(N)=O.CC, reaction energy +1 kcal/mol
* CCCC(Br)=C=N.O, reaction energy +27 kcal/mol

* * *

# C[C@@H]1[C@H]2O[C@@]12Br
* C/C=C\C(=O)Br, reaction energy -69 kcal/mol
* CC1C=[O+][C-]1Br, reaction energy +9 kcal/mol
* C[C@H]1[C]O[C@H]1Br, reaction energy +2 kcal/mol

* * *

# CC(=O)/[O+]=C\C[Si](C)(C)C
* C=CO/C(C)=[O+]/[Si](C)(C)C, reaction energy -22 kcal/mol